Computed reactant, transition state and product (electronic energies, gas phase; ±0.6 kcal/mol)

O=C1OC[C@@H]1[C@H](O)Cl → Cl.O=CC1COC1=O (loss of hydrogen chloride)

13
reactant, positions in Å
O 1.808 -1.775 -0.945
C 0.930 -0.983 -1.017
O 0.641 -0.124 -2.036
C -0.497 0.443 -1.304
C -0.238 -0.524 -0.150
C 0.106 0.036 1.205
O -1.047 0.595 1.728
Cl 1.417 1.272 1.070
H -0.324 1.492 -1.086
H -1.417 0.289 -1.855
H -0.997 -1.293 -0.027
H 0.532 -0.735 1.845
H -0.859 0.935 2.607

13
transition state, 39.0 kcal/mol above the reactant
O 1.775 -1.786 -0.951
C 0.872 -1.030 -1.041
O 0.574 -0.140 -2.025
C -0.608 0.359 -1.325
C -0.371 -0.670 -0.213
C -0.124 -0.175 1.147
O -0.927 0.673 1.637
Cl 1.524 1.665 1.926
H -0.468 1.392 -1.022
H -1.498 0.221 -1.928
H -1.081 -1.500 -0.179
H 0.671 -0.594 1.754
H -0.286 1.215 2.259

13
product, 6.9 kcal/mol relative to the reactant
O 1.595 -1.876 -1.283
C 0.636 -1.182 -1.293
O 0.079 -0.503 -2.331
C -0.980 0.050 -1.477
C -0.408 -0.691 -0.276
C 0.164 0.119 0.847
O 0.013 1.316 0.940
Cl 1.288 1.677 3.811
H -0.906 1.130 -1.426
H -1.954 -0.279 -1.823
H -1.000 -1.515 0.120
H 0.750 -0.437 1.594
H 0.777 1.817 2.634

Changing bonds at start, saddle and product (Å; atoms numbered as listed): C6–Cl8 1.81, 2.59, 3.53; O7–H13 0.96, 1.05, 1.92; Cl8–H13 2.77, 1.89, 1.29


C[C@]12C[C@H]1N2N=C=O → C=C/C(C)=N/N=C=O

14
reactant, positions in Å
C -0.719 0.716 1.346
C -0.434 0.380 -0.067
C -1.092 0.565 -1.395
C -0.470 -0.726 -0.980
N 0.850 -0.104 -0.664
N 1.480 -0.942 0.333
C 2.677 -1.169 0.331
O 3.792 -1.480 0.465
H -0.186 0.034 2.005
H -1.787 0.626 1.539
H -0.412 1.736 1.569
H -0.609 1.161 -2.162
H -2.173 0.593 -1.367
H -0.703 -1.774 -0.974

14
transition state, 19.3 kcal/mol above the reactant
C -0.788 0.570 1.267
C -0.380 0.122 -0.097
C -1.171 0.434 -1.397
C -0.983 -0.927 -0.951
N 0.926 -0.075 -0.514
N 1.711 -0.487 0.553
C 2.878 -0.843 0.489
O 3.980 -1.198 0.610
H -0.410 -0.122 2.016
H -1.873 0.597 1.332
H -0.393 1.563 1.477
H -0.660 0.851 -2.256
H -2.112 0.897 -1.123
H -0.511 -1.769 -1.431

14
product, -48.3 kcal/mol relative to the reactant
C -0.499 0.676 1.011
C 0.036 -0.125 -0.131
C -1.799 0.407 -1.725
C -0.654 -0.212 -1.417
N 1.144 -0.787 -0.097
N 1.802 -0.677 1.130
C 2.877 -1.199 1.382
O 3.885 -1.618 1.786
H -0.358 0.134 1.943
H -1.552 0.900 0.882
H 0.049 1.614 1.092
H -2.235 0.292 -2.706
H -2.327 1.036 -1.024
H -0.154 -0.830 -2.151

Bond lengths, start to saddle to product (Å; atoms in order): C2–C3 1.49, 1.55, 2.49; C4–N5 1.49, 2.14, 2.30


C#CC(N)(F)C(N)N → C#CC(=N)C(N)N.F (loss of hydrogen fluoride)

16
reactant, positions in Å
C 2.834 0.036 -0.725
C 1.646 -0.131 -0.627
C 0.208 -0.386 -0.530
N -0.059 -1.762 -0.612
F -0.399 0.337 -1.609
C -0.434 0.206 0.732
N -0.101 1.612 0.803
N -1.846 -0.162 0.701
H 3.880 0.200 -0.804
H 0.311 -2.175 -1.454
H -1.046 -1.938 -0.495
H 0.019 -0.298 1.584
H -0.453 2.098 -0.012
H -0.511 2.034 1.624
H -2.327 0.397 0.008
H -2.275 0.023 1.597

16
transition state, 32.4 kcal/mol above the reactant
C 2.999 -0.064 -0.562
C 1.822 -0.275 -0.414
C 0.446 -0.562 -0.221
N -0.136 -1.437 -0.955
F -1.461 0.735 -1.481
C -0.347 0.128 0.871
N -0.105 1.538 0.665
N -1.702 -0.371 0.809
H 4.034 0.143 -0.691
H 0.322 -1.842 -1.755
H -1.146 -1.495 -0.828
H 0.119 -0.182 1.813
H -0.624 1.761 -0.193
H -0.469 2.065 1.446
H -2.114 0.136 0.009
H -2.193 -0.186 1.671

16
product, 1.0 kcal/mol relative to the reactant
C 3.159 -0.864 0.032
C 1.994 -0.618 -0.163
C 0.608 -0.313 -0.364
N -0.002 -0.546 -1.463
F -2.493 0.099 -1.607
C -0.154 0.318 0.793
N -0.537 1.658 0.378
N -1.182 -0.623 1.201
H 4.187 -1.080 0.194
H 0.604 -0.970 -2.159
H -1.576 -0.180 -1.669
H 0.539 0.423 1.625
H -1.257 1.610 -0.333
H -0.918 2.165 1.164
H -1.906 -0.681 0.493
H -1.619 -0.307 2.057

Changing bonds at start, saddle and product (Å; atoms numbered as listed): C3–F5 1.43, 2.63, 3.37; N4–H11 1.01, 1.02, 1.63; F5–H11 2.61, 2.35, 0.96